Lowest calculated barriers found (electronic energies, gas phase; products apart)

# CC1CCCSBS1
- BSCCCC(C)=S: Ea = 51.1 ± 0.6 kcal/mol, reaction energy 39.0 ± 0.6 kcal/mol
- BSC(C)CCC=S: Ea = 55.5 ± 0.6 kcal/mol, reaction energy 42.4 ± 0.6 kcal/mol
- C=CCCCSBS: Ea = 68.9 ± 2.1 kcal/mol, reaction energy 17.1 ± 0.6 kcal/mol
- CCCC(C)S[B-]#[S+]: Ea = 71.4 ± 2.1 kcal/mol, reaction energy 0.0 ± 0.6 kcal/mol
- C=CCC(C)SBS: Ea = 72.9 ± 2.1 kcal/mol, reaction energy 16.0 ± 0.6 kcal/mol


# CC(O)/N=C\C(C)(C)C(C)C
- CC(C)C(C)(C)C=N.CC=O: Ea = 41.8 ± 0.8 kcal/mol, reaction energy 7.8 ± 0.8 kcal/mol  (loss of acetaldehyde)


# CC/N=C(\O)C(C)=O
- CC/N=C1\OC1(C)O: Ea = 44.1 ± 0.6 kcal/mol, reaction energy 33.3 ± 0.6 kcal/mol
- C.C=NC(=O)C(C)=O: Ea = 68.8 ± 0.6 kcal/mol, reaction energy 24.4 ± 0.6 kcal/mol  (loss of methane)
- C/C=N/C(O)=C(\C)O: Ea = 93.1 ± 0.6 kcal/mol, reaction energy 16.3 ± 0.6 kcal/mol  ([1,5] hydrogen shift)


# O=N[C@@H]1CC[C@@H]1C(=O)Cl
- O=[N+]=CCC/C=C(/[O-])Cl: Ea = 42.0 ± 2.2 kcal/mol, reaction energy 28.0 ± 2.1 kcal/mol  (ring opening)
- O=C(Cl)C1CC/C1=N\O: Ea = 63.4 ± 0.7 kcal/mol, reaction energy -15.1 ± 0.6 kcal/mol  ([1,3] hydrogen shift)
- O=N[C@@H]1CCC(=O)[C@@H]1Cl: Ea = 70.3 ± 0.7 kcal/mol, reaction energy -10.5 ± 0.6 kcal/mol
- O=N[C@@H]1CC[C@@H]1Cl.[C-]#[O+]: Ea = 79.8 ± 0.6 kcal/mol, reaction energy 11.6 ± 0.6 kcal/mol  (loss of carbon monoxide)
- O=C=CC(CCCl)N=O: Ea = 81.3 ± 0.6 kcal/mol, reaction energy 7.1 ± 0.6 kcal/mol